Isomers, calculated energies in kJ/mol (electronic energies, gas phase; best shapes found; machine-learned potential, ±2 kJ/mol)

| isomer | energy |
|---|---|
| C=C(NC)C(=O)Cl | 0 |
| C/N=C(/C)C(=O)Cl | 10 |
| CNC(=C=O)CCl | 94 |
| C/N=C1\CC1(O)Cl | 175 |
| C=C1N(C)C1(O)Cl | 183 |

---

| isomer | energy |
|---|---|
| S=C=C/C(Br)=C\N=C=S | 0 |
| S=C=C/C(Br)=C/N=C=S | 2 |
| S=C=CC1(Br)C=N[C]S1 | 233 |

---

| isomer | energy |
|---|---|
| C=CC(F)(Cl)C(=O)O | 0 |
| O=C(Cl)OC/C=C/F | 26 |
| OC1(Cl)OCC=C1F | 52 |
| O=C(Cl)/C(F)=C\CO | 53 |
| OC1=C(F)C(Cl)CO1 | 71 |
| OC1COC(Cl)=C1F | 104 |

---

| isomer | energy |
|---|---|
| CCCCC(CC)(CO)OO | 0 |
| CC[C@@H](C)[C@@](CC)(CO)OO | 7 |
| CCOCC(CC)(CC)OO | 32 |

---

| isomer | energy |
|---|---|
| COCOCC1OP1S | 0 |
| COCOCC(=O)PS | 6 |
| COCOC/C(O)=P\S | 30 |
| COCO/C=C(/O)PS | 40 |

---

| isomer | energy |
|---|---|
| C[C@@H](O)[C@@H]1C[C@H](F)CO1 | 0 |
| C/C(O)=C/CC(F)CO | 13 |
| C[C@@H](O)/C=C/[C@H](F)CO | 47 |